Computed reactions, easiest found (gas phase, no zero-point energy; reactants and products apart; closed-shell steps only)

Reactions of C/C=C/C(=O)C(C)=S
→ C=C1SC1(O)/C=C/C: barrier 44 ± 1 kcal/mol, reaction energy +19 ± 1 kcal/mol
→ C=C/C=C(\O)C(C)=S: barrier 65 ± 1 kcal/mol, reaction energy -1 ± 1 kcal/mol
→ C=C1SC(CC)C1=O: barrier 69 ± 1 kcal/mol, reaction energy -2 ± 1 kcal/mol
→ C=C1SC(C)CC1=O: barrier 70 ± 1 kcal/mol, reaction energy -16 ± 1 kcal/mol
→ CC=C=C(O)C(C)=S: barrier 72 ± 1 kcal/mol, reaction energy +24 ± 1 kcal/mol


Reactions of C1=CNCCN=1.CC=C=S
→ CC(C#[S+])C1=CNCC[N-]1: barrier 8 ± 2 kcal/mol, reaction energy -26 ± 2 kcal/mol
→ C/C=C1/SC2NCCN=C12: barrier 26 ± 1 kcal/mol, reaction energy -66 ± 1 kcal/mol


Reactions of CC/C(O)=C(/C)CBr
→ Br.C=C(C)C(=O)CC: barrier 34 ± 1 kcal/mol, reaction energy +8 ± 1 kcal/mol
→ CCC(=O)C(C)CBr: barrier 64 ± 1 kcal/mol, reaction energy -9 ± 1 kcal/mol
→ CC=C=C(C)CBr.O: barrier 85 ± 1 kcal/mol, reaction energy +28 ± 1 kcal/mol
→ CC.CC(=C=O)CBr: barrier 90 ± 1 kcal/mol, reaction energy +19 ± 1 kcal/mol


Reactions of C/C=C(\NC)[SiH2]N
→ CN[C]C(C)[SiH2]N: barrier 35 ± 1 kcal/mol, reaction energy +28 ± 1 kcal/mol
→ C/C=C(\[NH2+]C)[SiH-]N: barrier 63 ± 1 kcal/mol, reaction energy +47 ± 1 kcal/mol
→ C=C/C(=N/C)[SiH2]N.[H][H]: barrier 66 ± 1 kcal/mol, reaction energy +38 ± 1 kcal/mol
→ C/C=C1\N(C)[SiH]1N.[H][H]: barrier 72 ± 1 kcal/mol, reaction energy +35 ± 1 kcal/mol


Reactions of C=C/C=C(/C(C)=O)C(=O)B(O)O
→ CC(=O)C(=C=O)/C=C\CB(O)O: barrier 30 ± 1 kcal/mol, reaction energy -3 ± 1 kcal/mol
→ C=C=CC1=C(O)[B-](O)(O)[O+]=C1C: barrier 38 ± 1 kcal/mol, reaction energy +15 ± 1 kcal/mol
→ CC(=O)C1=C(B(O)O)O[C@H]2C[C@@H]12: barrier 53 ± 2 kcal/mol, reaction energy -2 ± 1 kcal/mol
→ C=CC1OB(O)C(=O)/C1=C(/C)O: barrier 66 ± 1 kcal/mol, reaction energy -1 ± 1 kcal/mol
→ C=C/C=C(/C(=C)O)C(=O)B(O)O: barrier 72 ± 1 kcal/mol, reaction energy +14 ± 1 kcal/mol
→ CC(=O)C(=C=O)/C=C/CB(O)O: barrier 76 ± 1 kcal/mol, reaction energy 0 ± 1 kcal/mol


Reactions of C=C/C=C(/C(=O)F)[N+](=O)[O-]
→ O=C(F)C1=[N+]([O-])OCC=C1: barrier 29 ± 1 kcal/mol, reaction energy 0 ± 1 kcal/mol
→ O=C(F)C1=[N+]([O-])O[C@H]2C[C@@H]12: barrier 57 ± 2 kcal/mol, reaction energy +8 ± 1 kcal/mol


Reactions of C=C/C=C\C(=O)c1ccc(C)cc1
→ Cc1ccc(C2=CC=CCO2)cc1: barrier 24 ± 1 kcal/mol, reaction energy -1 ± 1 kcal/mol
→ C=C=C/C=C(\O)c1ccc(C)cc1: barrier 41 ± 1 kcal/mol, reaction energy +20 ± 1 kcal/mol


Reactions of CC1=C=C(O)C(C)=CC1
→ CC1=CC(=O)C(C)=CC1: barrier 14 ± 1 kcal/mol, reaction energy -56 ± 1 kcal/mol
→ C=C/C(C)=C(/O)C#CC: barrier 28 ± 1 kcal/mol, reaction energy -8 ± 1 kcal/mol
→ Cc1ccc(C)c(O)c1: barrier 34 ± 1 kcal/mol, reaction energy -70 ± 1 kcal/mol


Reactions of CN(C=O)OCOCF
→ C/N=C/O.O=COCF: barrier 50 ± 1 kcal/mol, reaction energy -31 ± 1 kcal/mol
→ C/N=C\O.O=COCF: barrier 55 ± 1 kcal/mol, reaction energy -27 ± 1 kcal/mol
→ C=NC=O.OCOCF: barrier 70 ± 1 kcal/mol, reaction energy -10 ± 1 kcal/mol
→ CO/C=N/OCOCF: barrier 80 ± 1 kcal/mol, reaction energy +12 ± 1 kcal/mol


Reactions of O=NCC1C=CCP1F
→ FP1C=C[C@H]2ONC[C@H]21: barrier 26 ± 1 kcal/mol, reaction energy -14 ± 1 kcal/mol
→ ON1C[C@H]2[C@@H]1C=CP2F: barrier 40 ± 1 kcal/mol, reaction energy +2 ± 1 kcal/mol
→ C=NOC1C=CP(F)C1: barrier 42 ± 1 kcal/mol, reaction energy -6 ± 1 kcal/mol
→ FP1CC[C@H]2ON=C[C@H]21: barrier 57 ± 1 kcal/mol, reaction energy -30 ± 1 kcal/mol
→ O/N=C/C1C=CCP1F: barrier 62 ± 1 kcal/mol, reaction energy -15 ± 1 kcal/mol
→ O=NC1C=CCP(F)C1: barrier 62 ± 2 kcal/mol, reaction energy -2 ± 1 kcal/mol
→ F.O=NCC1C=CC=P1: barrier 63 ± 1 kcal/mol, reaction energy +33 ± 1 kcal/mol
→ FP1C[C@H]2C[C@@H]1C=NO2: barrier 64 ± 1 kcal/mol, reaction energy -24 ± 1 kcal/mol


Reactions of NO[C@H](O)[C@@H](O)SS
→ NO.O=CC(O)SS: barrier 54 ± 1 kcal/mol, reaction energy +13 ± 1 kcal/mol
→ NOC(O)C=O.SS: barrier 57 ± 1 kcal/mol, reaction energy +18 ± 1 kcal/mol
→ N.O=C(O)C(O)SS: barrier 73 ± 1 kcal/mol, reaction energy -48 ± 1 kcal/mol
→ NO/C(O)=C\SS.O: barrier 85 ± 1 kcal/mol, reaction energy +11 ± 1 kcal/mol


Reactions of C=C/C=C(/C=O)C(=O)OC
→ COC1=C(C=O)C=CCO1: barrier 28 ± 1 kcal/mol, reaction energy +10 ± 1 kcal/mol
→ C=C=C/C(C=O)=C(\O)OC: barrier 50 ± 1 kcal/mol, reaction energy +30 ± 1 kcal/mol
→ COC(=O)C1(C=O)C=CC1: barrier 50 ± 1 kcal/mol, reaction energy +14 ± 1 kcal/mol
→ CO[C@]12CC=C[C@@]1(C=O)O2: barrier 66 ± 2 kcal/mol, reaction energy +27 ± 1 kcal/mol
→ C=C=C[C@]1(C=O)O[C@H]1OC: barrier 103 ± 1 kcal/mol, reaction energy +57 ± 1 kcal/mol